Easiest reactions found, calculated (gas phase, no zero-point energy; products apart; closed-shell steps only; ±3 kJ/mol)

reactant: CC[C@@H](C)[C@@H](O)[C@@]1(C)CN1
product: CC[C@@H](C)[C@@H](O)/C(C)=N/C
barrier: 271 kJ/mol
reaction energy: -60 kJ/mol

reactant: CC[C@@H](C)[C@@H](O)[C@@]1(C)CN1
product: CC1CN1.CCC(C)C=O
barrier: 375 kJ/mol
reaction energy: 68 kJ/mol